Isomers, calculated energies in kcal/mol (gas phase, electronic energies; best shapes found; from a machine-learned potential, ±0.7 kcal/mol)

C=C=C/N=C/OC(C)=O < C#C/C=N/COC(C)=O < C#CC(N=C)OC(C)=O < C#CC1NCOC(=C)O1 < CC1(O)C=C=C=NCO1
0.0, 4.2, 9.8, 27.0, 41.4

CC(C)CC1CCC=NN1 < CC(C)CCC1CC=NN1 < CC(C)CCN1CCC=N1 < CC(C)CCCCC=[N+]=[N-] < CC(C)CCC/C=C\N=N
0.0, 1.3, 5.0, 17.8, 20.5

ClC1C=COC=C1 < ClC1C=CC=CO1 < ClC1=C[C@H]2O[C@H]2C1
0.0, 0.1, 14.2

NN[SiH](N)C1=CCCCC1 < C[C@@H]1CC=C([Si@@H](N)NN)C1 < C#C[C@H](CCC)[Si@@H](N)NN
0.0, 1.8, 33.0